[1,2] hydrogen shift, calculated barrier and reaction energy (electronic energies, gas phase; closed-shell steps only; ±0.5 kcal/mol)

barrier, reaction energy in kcal/mol
O=CC1=CCNC1>>[O-]/C=C1\CC=[NH+]C1  55.1  +38.4
[NH2+]=C1CCC[SiH-]C1>>NC1C=[SiH]CCC1  49.0  -2.6
CNC#CP(O)C(C)C>>C/N=C\C#P(O)C(C)C  72.5  +27.0
FCOCC1=NNC1>>FCOCC1[CH-][NH+]=N1  50.4  +26.1
C/C(=N/C(C)C)C(=O)F>>CC(C)=[NH+]/C(C)=C(\[O-])F  63.0  +11.6
C/C(S)=C(\[O-])Cl>>CC([S-])C(=O)Cl  30.2  -10.1